Lowest calculated barriers found (gas phase, no zero-point energy; reactants and products apart; closed-shell steps only)

C1=NC2=C(N2)O1.OC1=NNC1
- O[C@]1([C@@]23N[C@@H]2N=CO3)CN=N1: Ea = -2.3 ± 0.8 kcal/mol   reaction energy -95.6 ± 0.8 kcal/mol  (addition)
C=C(C#N)CN
- N#C[C-]1C[NH2+]C1: Ea = 64.0 ± 0.4 kcal/mol   reaction energy 61.5 ± 0.4 kcal/mol  (ring closure (ring of 4))
- C=C=C=N.C=N: Ea = 68.6 ± 0.4 kcal/mol   reaction energy 64.1 ± 0.4 kcal/mol
- C/C(C#N)=C/N: Ea = 71.6 ± 0.4 kcal/mol   reaction energy -10.9 ± 0.4 kcal/mol  ([1,3] hydrogen shift)
- N#C[C@H]1C[C@H]1N: Ea = 74.1 ± 0.4 kcal/mol   reaction energy 6.0 ± 0.4 kcal/mol
- CC1(C#N)CN1: Ea = 78.7 ± 0.4 kcal/mol   reaction energy 10.1 ± 0.4 kcal/mol
- C=C=C=NCN: Ea = 79.8 ± 0.4 kcal/mol   reaction energy 42.5 ± 0.4 kcal/mol  ([1,3] shift of a group)
- C=C1[C]NNC1: Ea = 86.4 ± 0.4 kcal/mol   reaction energy 56.3 ± 0.4 kcal/mol
- C/C(C#N)=C\N: Ea = 89.5 ± 0.4 kcal/mol   reaction energy -9.3 ± 0.4 kcal/mol  ([1,3] hydrogen shift)
- C=C1CNC1=N: Ea = 93.2 ± 0.4 kcal/mol   reaction energy 17.1 ± 0.4 kcal/mol
- N#CC1(N)CC1: Ea = 94.4 ± 2.0 kcal/mol   reaction energy 5.1 ± 0.4 kcal/mol
- C=CC#N.C=N: Ea = 105.2 ± 0.4 kcal/mol   reaction energy 24.5 ± 0.4 kcal/mol
COC1=CC(N)CC1
- COC1=[C-]C([NH3+])CC1: Ea = 74.0 ± 0.6 kcal/mol   reaction energy 68.7 ± 0.6 kcal/mol  ([1,3] hydrogen shift)
- C=C(CCC=N)OC: Ea = 79.0 ± 2.1 kcal/mol   reaction energy 12.3 ± 0.6 kcal/mol
- CO[C@H]1CC[C@@H]2N[C@@H]21: Ea = 85.0 ± 0.6 kcal/mol   reaction energy 15.2 ± 0.6 kcal/mol
- C/C=C(\C=C\N)OC: Ea = 88.8 ± 0.6 kcal/mol   reaction energy 11.3 ± 0.6 kcal/mol
- CC/C(=C\C=N)OC: Ea = 102.7 ± 0.6 kcal/mol   reaction energy 7.8 ± 0.6 kcal/mol
CCC1C=NC1.OBOC=S
- CC[C@H]1C=N[C@@H]1[C@H](S)OBO: Ea = 31.7 ± 0.8 kcal/mol   reaction energy -18.3 ± 0.8 kcal/mol  (addition)
- CC[C@H]1C=N[C@@H]1SCOBO: Ea = 32.1 ± 0.8 kcal/mol   reaction energy -15.8 ± 0.8 kcal/mol  (addition)
- CCCC/N=C\OBOC=S: Ea = 77.8 ± 0.8 kcal/mol   reaction energy -20.9 ± 0.8 kcal/mol
CC1=C(C)[C@H]2C[C@@]2(C)[C@@H]1N
- CC1=CCC(C)C(N)=C1C: Ea = 57.6 ± 0.8 kcal/mol   reaction energy -13.9 ± 0.7 kcal/mol
- CC1=CC(C)(C)C(N)=C1C: Ea = 64.1 ± 0.7 kcal/mol   reaction energy -13.7 ± 0.7 kcal/mol
- C=C1C(C)=C(C)[C@@H](N)[C@@H]1C: Ea = 66.6 ± 2.1 kcal/mol   reaction energy -10.5 ± 0.7 kcal/mol
- C/C=C(\C)[C@H]1C[C@@]1(C)C=N: Ea = 96.4 ± 0.8 kcal/mol   reaction energy 15.5 ± 0.7 kcal/mol
- C/C(C=N)=C(\C)[C@H]1C[C@@H]1C: Ea = 101.6 ± 0.7 kcal/mol   reaction energy 14.7 ± 0.7 kcal/mol
CCC(N)(N)SC
- CCC(=N)N.CS: Ea = 31.6 ± 0.5 kcal/mol   reaction energy 10.1 ± 0.5 kcal/mol  (loss of methanethiol)
- CCC(N)([S-])[NH2+]C: Ea = 72.6 ± 0.5 kcal/mol   reaction energy 19.5 ± 0.5 kcal/mol  ([1,3] shift of a group)
- C[CH-]C(N)([NH3+])SC: Ea = 81.5 ± 0.5 kcal/mol   reaction energy 80.1 ± 0.5 kcal/mol  ([1,3] hydrogen shift)